Loss of acetic acid: 6 computed examples (gas phase, no zero-point energy; products apart; closed-shell steps only; machine-learned potential)

reaction energy, barrier in kJ/mol
- CC(=O)Oc1cccc(CCl)c1 → CC(=O)O.ClCC1=C=C=CC=C1: 312 ± 4, 394 ± 4
- CCCC(C)(ON)OC(C)=O → C=C(CCC)ON.CC(=O)O: 73 ± 3, 148 ± 3
- CC(=O)OC(=O)CCC(N)=O → CC(=O)O.NC(=O)CC=C=O: 117 ± 3, 175 ± 3
- COC(C)(Cl)C(C)(O)O → CC(=O)O.COC(C)Cl: -5 ± 3, 340 ± 3
- C=C(O)OC(C)CC=S → C/C=C\C=S.CC(=O)O: -63 ± 3, 144 ± 3
- CC(=O)OC(=O)CCC=O → CC(=O)O.O=C=CCC=O: 115 ± 2, 172 ± 2